Calculated reaction energies (gas phase, electronic energies; products apart; ±0.6 kcal/mol)

# CCC(C)([SiH3])C(O)=C=N
  C/C([SiH3])=C(/O)C=N.C=C   energy change 2.1 kcal/mol  (loss of ethylene)
  CC/C(C)=C(\O)C#N.[SiH4]   energy change -7.2 kcal/mol
  CCC1([SiH3])C[NH2+][C-]=C1O   energy change 27.9 kcal/mol
  CC[C@](C)([SiH3])[C@]1(O)C=N1   energy change 7.2 kcal/mol
  CCC(C)([SiH3])C=O.[C-]#[NH+]   energy change 2.1 kcal/mol
  CC/C(C)=C(\[O-])C#[NH+].[SiH4]   energy change 44.1 kcal/mol
  CCC(C)C(=C=N)O[SiH3]   energy change -24.6 kcal/mol
# CC1C(=S)/C1=C\S
  CC1C(S)=C1C=S   energy change 4.3 kcal/mol  ([1,5] hydrogen shift)
# CC(C)(C)C(C)(O)C#[O+]
  CC(=[OH+])C(=O)C(C)(C)C   energy change -1.5 kcal/mol  ([1,2] shift of a group)
# C[C@H]1C(=O)O[C@@H]1Cl
  C/C=C/Cl.O=C=O   energy change -12.3 kcal/mol  (retro-[2+2] cycloaddition)
  CC=C=O.O=CCl   energy change 26.4 kcal/mol  (retro-[2+2] cycloaddition)
  CC1=C(O)OC1Cl   energy change 32.1 kcal/mol  ([1,3] hydrogen shift)